Computed reactions, easiest found (electronic energies, gas phase; products apart; closed-shell steps only; from a machine-learned potential)

# C[C@H]1OCC[C@H]1C=O

| product | barrier (kcal/mol) | reaction energy (kcal/mol) | kind |
|---|---|---|---|
| C=COCC/C=C/O | 53.4 ± 0.4 | 24.0 ± 0.3 |  |
| CCOCCC=C=O | 70.1 ± 0.3 | 18.4 ± 0.3 |  |
| CC1OCC/C1=C/O | 70.4 ± 0.3 | 7.6 ± 0.3 | [1,3] hydrogen shift |
| C=CC(C=O)CCO | 70.4 ± 0.3 | 13.1 ± 0.3 |  |
| C/C=C(/C=O)CCO | 71.2 ± 0.3 | 4.2 ± 0.3 |  |
| C=O.CC1C=CCO1 | 77.5 ± 0.3 | 30.4 ± 0.3 | loss of formaldehyde |
| C=C[C@@H](C=O)[C@@H](C)O | 85.0 ± 0.3 | 7.3 ± 0.3 |  |
| C=COCCCC=O | 90.1 ± 0.3 | 15.0 ± 0.3 |  |


# CCCC1NSC(CN)=C1C

| product | barrier (kcal/mol) | reaction energy (kcal/mol) | kind |
|---|---|---|---|
| CCCC(=N)C(C)C(=S)CN | 72.8 ± 0.8 | 0.8 ± 0.8 |  |


# C[C@]1(N)N[C@H](O)C(=N)C1=O

| product | barrier (kcal/mol) | reaction energy (kcal/mol) | kind |
|---|---|---|---|
| CC(N)(N)C(=O)C(=N)C=O | 43.1 ± 0.7 | 9.1 ± 0.7 |  |
| CC(N)(/[NH+]=C/O)C([O-])=C=N | 71.8 ± 0.8 | 64.3 ± 0.8 | ring opening |
| C[C@@](N)([C]O)N[C@H](O)C#N | 72.1 ± 0.7 | 53.8 ± 0.7 |  |


# C[C@]12CCO[C@H](COC1)C2

| product | barrier (kcal/mol) | reaction energy (kcal/mol) | kind |
|---|---|---|---|
| CC1(CCO)CC=COC1 | 75.4 ± 0.4 | 8.6 ± 0.4 |  |
| CC1(C)CCOC(C=O)C1 | 92.9 ± 2.0 | 0.9 ± 0.4 |  |
| C[C@@H]1C[C@](C)(C=O)CCO1 | 94.9 ± 2.0 | -3.3 ± 0.4 |  |
| CCC1(C)COCC(=O)C1 | 145.3 ± 2.0 | -2.8 ± 0.4 |  |